Loss of formic acid: 6 computed examples (gas phase, electronic energies; products apart; closed-shell steps only; machine-learned potential)

barrier, reaction energy in kJ/mol
- CCC(=O)C(C)(C)OCO → CCC(O)=C(C)C.O=CO: 242 ± 2, 8 ± 2
- CC(F)(OC=O)C(O)O → CC(F)OC=O.O=CO: 387 ± 3, 5 ± 3
- CC(F)(OC=O)C(O)O → C=C(F)C(O)O.O=CO: 236 ± 3, 96 ± 3
- C=C(Cl)C(CN)CC(O)O → C=C(Cl)C(C)CN.O=CO: 352 ± 3, 9 ± 3
- C[C@@H]1CS[C@@H](O)O1 → C/C=C/S.O=CO: 269 ± 9, 52 ± 2
- OC(O)/C=C1\CN1 → C=C1CN1.O=CO: 287 ± 2, 4 ± 2